Calculated reactions (electronic energies, gas phase; relative to separate molecules; ±1 kcal/mol)

reaction, barrier (kcal/mol)
CNC.COC(=O)/C=C/OC(F)(F)F >> CO/C(O)=C\C(OC(F)(F)F)N(C)C  49.3
CNC.COC(=O)/C=C/OC(F)(F)F >> CNC(C=C(OC)OC)OC(F)(F)F  74.6